Computed reactions, easiest found (electronic energies, gas phase; reactants and products apart; closed-shell steps only; ±0.6 kcal/mol)

From COC(=O)[C@H](C)[Si@H](C)O

| product | barrier (kcal/mol) | reaction energy (kcal/mol) |
|---|---|---|
| CO[Si@@](C)(O)[C@@H](C)C=O | 65.6 | -18.3 |
| CO/C(O)=C(\C)[SiH](C)O | 68.4 | 22.7 |
| C.COC(=O)C(C)[SiH]=O | 70.1 | 45.4 |
| C=CC(=O)OC.C[SiH2]O | 74.3 | 35.8 |
| CC(=C=O)[SiH](C)O.CO | 78.1 | 35.4 |
| C=O.C[C@@H]([C]O)[Si@H](C)O | 106.8 | 84.5 |
| CC[SiH](C)OC(=O)OC | 111.0 | 0.9 |


From [BH3-]OC(=[NH2+])/C=C/CCl

| product | barrier (kcal/mol) | reaction energy (kcal/mol) |
|---|---|---|
| BOC(N)/C=C/CCl | 22.0 | -13.7 |
| BO/C(N)=C\CCCl | 24.0 | -15.6 |


From CSN(C)C(C)(C)C

| product | barrier (kcal/mol) | reaction energy (kcal/mol) |
|---|---|---|
| C=S.CNC(C)(C)C | 49.8 | 17.5 |
| C=C(C)C.CNSC | 72.8 | 18.6 |


From C/C(=C\Br)NN.O=CC1CCO1

| product | barrier (kcal/mol) | reaction energy (kcal/mol) |
|---|---|---|
| C/C(=C\Br)NN[C@H](O)[C@H]1CCO1 | 29.5 | -16.8 |
| C/C(=N\N)[C@H](Br)OC[C@H]1CCO1 | 42.3 | -22.3 |
| C/C(=N/N)[C@H](Br)OC[C@@H]1CCO1 | 43.7 | -20.3 |
| C/C(=C\Br)NNC=O.C1COC1 | 71.1 | -10.9 |